Lowest calculated barriers found (electronic energies, gas phase; reactants and products apart; closed-shell steps only)

CC1BCCS1
  [BH2-]1CC=[S+]CC1   activation energy 28.5 ± 0.4 kcal/mol, energy change 25.6 ± 0.4 kcal/mol
  BC(C)SC=C   activation energy 39.2 ± 0.4 kcal/mol, energy change 31.1 ± 0.4 kcal/mol
  B=CCSCC   activation energy 58.6 ± 0.4 kcal/mol, energy change 45.2 ± 0.4 kcal/mol

ONC(S)PCl.SC1C=NCO1
  S[C@H]1OCN[C@H]1ON[C@@H](S)PCl   activation energy 40.1 ± 0.8 kcal/mol, energy change -12.4 ± 0.8 kcal/mol

N/C(=C\F)C(=O)F
  N=C1[C@H](F)[C@@]1(O)F   activation energy 67.9 ± 0.5 kcal/mol, energy change 56.6 ± 0.5 kcal/mol

SC1N=CCCS1
  [S-]C1[NH+]=CCCS1   activation energy 30.9 ± 0.5 kcal/mol, energy change 20.9 ± 0.5 kcal/mol
  S=C/N=C\CCS   activation energy 41.1 ± 0.5 kcal/mol, energy change 12.4 ± 0.5 kcal/mol
  C=C/N=C/S.C=S   activation energy 49.8 ± 0.5 kcal/mol, energy change 40.9 ± 0.5 kcal/mol
  SC1CCSC=N1   activation energy 52.2 ± 2.1 kcal/mol, energy change -5.0 ± 0.5 kcal/mol
  S/C=N\C=C/CS   activation energy 62.6 ± 0.6 kcal/mol, energy change 13.3 ± 0.5 kcal/mol
  C1CSC2SN2C1   activation energy 65.1 ± 2.1 kcal/mol, energy change 19.3 ± 0.5 kcal/mol
  S=CCC/N=C/S   activation energy 65.8 ± 0.5 kcal/mol, energy change 15.6 ± 0.5 kcal/mol
  S=CCC/N=C\S   activation energy 72.0 ± 0.5 kcal/mol, energy change 15.6 ± 0.5 kcal/mol

C=C(C)[C@H]1CCO[C@@H]1OC
  C=C(C)C1=COCC1.CO   activation energy 68.8 ± 0.4 kcal/mol, energy change 16.6 ± 0.4 kcal/mol
  C=C(C)C(C=O)CCOC   activation energy 74.4 ± 0.4 kcal/mol, energy change 6.4 ± 0.4 kcal/mol
  C=C[C@H](C(=C)C)[C@H](O)OC   activation energy 87.9 ± 0.4 kcal/mol, energy change 8.5 ± 0.4 kcal/mol
  CC1(C)CO[C@H]2OCC[C@@H]21   activation energy 100.7 ± 0.4 kcal/mol, energy change 0.1 ± 0.4 kcal/mol

N#COC(=O)S.O=CC(O)Cl
  N=C(O/C=C(\O)Cl)OC(=O)S   activation energy 40.7 ± 0.8 kcal/mol, energy change -17.3 ± 0.8 kcal/mol